Calculated barriers (electronic energies, gas phase)

CN1CC[C:1]2(N1)P[O:2]2 → CN1CC/[C:1](=[PH+]\[O-:2])N1 (ring opening): broken C1–O2; barrier 7.3 ± 0.6 kcal/mol

CN1CC[C:1]2(N1)O[PH:2]2 → CN1CC[C:1](O[PH-:2])=[NH+]1 (ring opening): broken C1–P2; barrier 25.5 ± 0.6 kcal/mol

CN1CC[C:1]2([NH:2]1)[O:3][PH:4]2 → CN1CC[C:1](=[O:3])[PH:4][NH:2]1 (rearrangement): broken C1–N2, O3–P4; formed N2–P4; barrier 55.9 ± 2.1 kcal/mol


C#C[Si@@H](O)[C@@:1](C)([OH:2])[SH:3] → C#C[SiH](O)[C:1](C)=[S:3].[OH2:2] (loss of water): broken C1–O2, S3–H4; formed O2–H4; barrier 38.2 ± 0.6 kcal/mol

C#C[Si@@H](O)[C@@:1](C)([OH:2])[SH:3] → C#C[SiH](O)[C:1](C)=[O:2].[SH2:3] (loss of hydrogen sulfide): broken C1–S3, O2–H4; formed S3–H4; barrier 38.4 ± 0.6 kcal/mol

C[C@:3](O)([Si@@H:2](O)C#[CH:1])[SH:4] → C[C:3](O)=[S:4].O[SiH:2]=C=[CH2:1] (fragmentation): broken Si2–C3, S4–H5; formed C1–H5; barrier 46.1 ± 0.6 kcal/mol

C[C@@:3](S)([Si@@H:2](O)C#[CH:1])[OH:4] → C[C:3](S)=[O:4].O[SiH:2]=C=[CH2:1] (fragmentation): broken Si2–C3, O4–H5; formed C1–H5; barrier 51.9 ± 0.6 kcal/mol

C[C@](O)([Si@@H](O)[C:2]#[CH:1])[SH:3] → C[C@]1(O)[Si@@H](O)[CH:2]=[CH:1][S:3]1 (rearrangement): broken S3–H4; formed C1–S3, C2–H4; barrier 64.8 ± 2.1 kcal/mol


CC#C/C(=C/[N:2](C)[OH:3])[OH:1] → CC#CC(/C=[N:2]/C)=[O:1].[OH2:3] (loss of water): broken O1–H4, N2–O3; formed O3–H4; barrier 20.0 ± 0.6 kcal/mol